Easiest reactions found, calculated (gas phase, no zero-point energy; reactants and products apart; closed-shell steps only; machine-learned potential)

From CC(=N)CC[SiH3]

| product | barrier (kcal/mol) | reaction energy (kcal/mol) | kind |
|---|---|---|---|
| CC1CC[SiH2]N1 | 45.8 ± 0.4 | -27.7 ± 0.4 |  |
| C=C(C)N.C=[SiH2] | 64.1 ± 0.4 | +45.2 ± 0.4 |  |
| C[C@@]1(N)C[C@@H]1[SiH3] | 65.2 ± 0.4 | +12.0 ± 0.4 |  |
| C/C(N)=C\C[SiH3] | 67.1 ± 0.4 | +3.7 ± 0.4 | [1,3] hydrogen shift |
| N=C1CC[SiH2]C1.[H][H] | 80.6 ± 0.4 | +14.8 ± 0.4 | loss of hydrogen |
| CCC(=N)C[SiH3] | 94.5 ± 0.4 | -0.6 ± 0.4 |  |
| C.N#CCC[SiH3] | 100.4 ± 0.5 | +4.8 ± 0.4 | loss of methane |
| CC#N.CC[SiH3] | 100.9 ± 0.5 | +6.0 ± 0.4 |  |

---

From CC(CN)/N=C/N

| product | barrier (kcal/mol) | reaction energy (kcal/mol) | kind |
|---|---|---|---|
| CC(CN)NC=N | 49.2 ± 0.5 | -0.4 ± 0.5 | [1,3] hydrogen shift |
| C[C@@H]1CN[C@H](N)N1 | 62.4 ± 0.5 | +1.3 ± 0.5 |  |
| C[C@@H]1CN[C@@H](N)N1 | 64.3 ± 0.5 | +1.3 ± 0.5 |  |
| C/C=N/CN.C=N | 64.5 ± 0.5 | +35.1 ± 0.5 |  |
| C/C=N\CN.C=N | 66.5 ± 0.5 | +36.9 ± 0.5 |  |

---

From CC(=O)OCC(O)O

| product | barrier (kcal/mol) | reaction energy (kcal/mol) | kind |
|---|---|---|---|
| CC(=O)OCC=O.O | 44.2 ± 0.3 | +13.4 ± 0.3 | loss of water |
| C[C@@]1(O)OC[C@@H](O)O1 | 46.0 ± 0.3 | +7.8 ± 0.3 |  |
| C=C(O)O.CC(=O)O | 66.3 ± 0.3 | +12.7 ± 0.3 | loss of acetic acid |
| C=C=O.OCC(O)O | 76.8 ± 0.3 | +38.5 ± 0.3 | loss of ketene |
| CC(=O)O/C=C/O.O | 78.3 ± 0.3 | +23.4 ± 0.3 | loss of water |
| COC(C)=O.O=CO | 86.1 ± 0.3 | +3.2 ± 0.3 | loss of formic acid |

---

From CC(C)C(O)(O)CP(C)C

| product | barrier (kcal/mol) | reaction energy (kcal/mol) | kind |
|---|---|---|---|
| CC(C)C(=O)CP(C)C.O | 44.2 ± 0.7 | +8.0 ± 0.7 | loss of water |
| CC(C)=C(O)CP(C)C.O | 65.7 ± 0.7 | +18.8 ± 0.7 | loss of water |
| CC(C)/C(O)=C\P(C)C.O | 74.7 ± 0.7 | +17.4 ± 0.7 | loss of water |
| CC(C)C(=O)O.CP(C)C | 77.2 ± 0.7 | -0.9 ± 0.7 |  |
| CCC.CP(C)CC(=O)O | 82.3 ± 0.7 | +0.7 ± 0.7 |  |

---

From C=NCC(CCC)N=C

| product | barrier (kcal/mol) | reaction energy (kcal/mol) | kind |
|---|---|---|---|
| C=NCC/N=C/CCC | 44.4 ± 0.8 | -2.5 ± 0.6 | [3,3] sigmatropic shift |
| C=N/C=C/CC.C=NC | 56.0 ± 0.6 | +23.2 ± 0.6 |  |
| C=NCC(/C=C/C)NC | 66.6 ± 0.6 | +4.2 ± 0.6 |  |
| [CH]NCC(CCC)N=C | 84.3 ± 0.7 | +35.9 ± 0.6 | [1,2] hydrogen shift |
| C=NC1CCCCNC1 | 100.7 ± 0.6 | -10.3 ± 0.6 |  |

---

From CCC1CC=COC1

| product | barrier (kcal/mol) | reaction energy (kcal/mol) | kind |
|---|---|---|---|
| C=CC=O.C=CCC | 54.7 ± 0.4 | +28.5 ± 0.3 | retro-[4+2] cycloaddition |
| C=C(CC)CCC=O | 71.4 ± 0.3 | +4.6 ± 0.3 |  |
| C=CCC(C=O)CC | 89.9 ± 2.0 | +6.5 ± 0.3 |  |
| C=CCO/C=C/CC | 92.6 ± 0.3 | +23.7 ± 0.3 |  |

---

From CP(C)C(O)(O)Cc1ccc(C#N)cc1

| product | barrier (kcal/mol) | reaction energy (kcal/mol) | kind |
|---|---|---|---|
| CP(C)C(=O)Cc1ccc(C#N)cc1.O | 45.6 ± 1.1 | +7.2 ± 1.1 | loss of water |
| CP(C)C(=O)O.Cc1ccc(C#N)cc1 | 76.4 ± 1.1 | -1.8 ± 1.1 |  |

---

From OC(O)(O)CF

| product | barrier (kcal/mol) | reaction energy (kcal/mol) | kind |
|---|---|---|---|
| O.O=C(O)CF | 41.4 ± 0.4 | +1.0 ± 0.4 | loss of water |
| F.O=C(O)CO | 64.2 ± 0.4 | -3.4 ± 0.4 | loss of hydrogen fluoride |
| F.OC1(O)CO1 | 67.9 ± 0.4 | +30.1 ± 0.4 | loss of hydrogen fluoride |
| O.OC(O)=CF | 71.1 ± 0.4 | +27.2 ± 0.4 | loss of water |
| CF.O=C(O)O | 81.5 ± 0.4 | -3.7 ± 0.4 | loss of fluoromethane |

---

From CC(=N)C(N)S.N#CC1BN1

| product | barrier (kcal/mol) | reaction energy (kcal/mol) | kind |
|---|---|---|---|
| CC(=N)[C@@H](N)SN[C][C@@H]1BN1 | 56.9 ± 0.8 | +36.4 ± 0.8 | addition |

---

From C=C(O)C(=O)C(=O)F

| product | barrier (kcal/mol) | reaction energy (kcal/mol) | kind |
|---|---|---|---|
| O=C(F)C1(O)CC1=O | 37.9 ± 0.6 | +25.4 ± 0.6 |  |
| C=C1OC(=O)C1=O.F | 46.2 ± 0.6 | +22.3 ± 0.6 | loss of hydrogen fluoride |
| C=C(O)C(=O)F.[C-]#[O+] | 47.2 ± 0.6 | -3.0 ± 0.6 | loss of carbon monoxide |
| O=C(F)C1=C(O)CO1 | 56.2 ± 0.6 | +26.1 ± 0.6 | ring closure (ring of 4) |
| C=C1OC(O)(F)C1=O | 56.6 ± 0.6 | +20.4 ± 0.6 |  |
| O=C1CC(O)(F)C1=O | 64.8 ± 0.6 | +16.8 ± 0.6 |  |

---

From O=C(O)CC(O)(O)CC(F)(F)F

| product | barrier (kcal/mol) | reaction energy (kcal/mol) | kind |
|---|---|---|---|
| O.O=C(O)CC(=O)CC(F)(F)F | 43.9 ± 0.8 | +13.5 ± 0.8 | loss of water |
| OC1(O)CC(O)(CC(F)(F)F)O1 | 55.9 ± 0.8 | +23.8 ± 0.8 |  |
| O.O=C(O)C/C(O)=C\C(F)(F)F | 68.9 ± 0.9 | +20.3 ± 0.8 | loss of water |
| O.O=C(O)/C=C(\O)CC(F)(F)F | 72.7 ± 0.8 | +9.2 ± 0.8 | loss of water |
| OC(O)=CC(O)(O)CC(F)(F)F | 76.9 ± 0.8 | +24.3 ± 0.8 | [1,3] hydrogen shift |
| F.O=C(O)CC(O)(O)C=C(F)F | 77.0 ± 0.8 | +34.2 ± 0.8 | loss of hydrogen fluoride |
| CC(F)(F)F.O=C(O)CC(=O)O | 83.0 ± 0.8 | -0.7 ± 0.8 |  |

---

From CN(C)n1cccc1

| product | barrier (kcal/mol) | reaction energy (kcal/mol) | kind |
|---|---|---|---|
| C=C=C/C=N/N(C)C | 104.5 ± 0.6 | +35.1 ± 0.6 |  |